Addition, calculated reaction energy and barrier (gas phase, electronic energies; relative to separate molecules; closed-shell steps only; machine-learned potential)

(reaction energy, barrier; eV)
- Br.c1ccc(C2CO2)cc1 → Br[C@@H]1C=C[C@@H]([C@H]2CO2)C=C1: +0.64 ± 0.03, 1.80 ± 0.03
- C=CC(=C)OC.N#CC1CO1 → C=CC(C)(N=C=C1CO1)OC: +1.05 ± 0.03, 2.23 ± 0.03
- C=C(C)C1CO1.C=CC(=C)C → C=C(C)[C@@H](C)CC(=C)[C@@H]1CO1: -0.84 ± 0.02, 1.57 ± 0.02
- C/C(O)=C\Br.CC(Cl)CBr → C[C@H](O)[C@H](Br)[C@](C)(Cl)CBr: -0.71 ± 0.03, 3.83 ± 0.03
- C=C1C(=C)P1S.C[SiH2]/C=C\O → C=C1P(S)[C@]1(C)[C@H](C=O)[SiH2]C: -1.62 ± 0.03, 1.09 ± 0.03
- C=P.c1ccc(OC2CO2)cc1 → C=P[C@H]1CC=CC=C1O[C@H]1CO1: +0.23 ± 0.04, 2.12 ± 0.04
- C=CC(=C)OC.NC1CO1 → C/C=C(/CNC1CO1)OC: -0.48 ± 0.03, 2.91 ± 0.03
- Br.O=C(O)C1CO1 → OC(O)(Br)C1CO1: +0.08 ± 0.02, 0.87 ± 0.02
- C=P(C)(C)C.CC(=O)C1CO1 → C=C(OP(C)(C)(C)C)C1CO1: -0.63 ± 0.03, 0.41 ± 0.03
- CS.c1csc(C2CO2)c1 → CS[C@]1([C@@H]2CO2)C=CCS1: -0.13 ± 0.03, 1.89 ± 0.03
- C#CC1CO1.C=CC=C → C=CC(C)C=C=C1CO1: -0.65 ± 0.02, 1.59 ± 0.02
- N#CCC1CO1.c1ccoc1 → N#CC[C@H]1O[C@H]1[C@H]1C=CCO1: -0.24 ± 0.03, 2.65 ± 0.03
- C=CC=C.N#Cc1ccc(C2CO2)cc1 → C=C=CC[C@H]1CC(C#N)=CC=C1[C@@H]1CO1: +0.90 ± 0.05, 2.66 ± 0.05
- C#CCC1CO1.CBC → CB(C)/C=C/CC1CO1: -2.14 ± 0.03, 0.28 ± 0.03
- BO.N#CC1CO1 → OB/N=C/C1CO1: -1.48 ± 0.02, 0.92 ± 0.02